Calculated reaction path (gas phase, electronic energies; ±0.8 kcal/mol)

CCC(O)/C=C/C(=O)P(C)C → CC[C@H]1O[C@@H]1CC(=O)P(C)C

Reactant (Å):
C 1.987 -0.185 -0.724
O 3.050 -0.881 -0.075
C 0.678 -0.544 -0.095
C -0.329 -1.134 -0.749
C -1.611 -1.518 -0.112
O -2.347 -2.322 -0.654
C 2.279 1.298 -0.583
C 3.577 1.705 -1.265
P -2.036 -0.766 1.546
C -3.746 -1.395 1.672
C -2.356 0.954 0.963
H 1.962 -0.448 -1.788
H 2.878 -1.822 -0.151
H 0.587 -0.325 0.966
H -0.236 -1.404 -1.796
H 1.439 1.850 -1.007
H 2.319 1.534 0.482
H 3.537 1.489 -2.333
H 4.419 1.163 -0.841
H 3.759 2.771 -1.145
H -3.726 -2.454 1.920
H -4.250 -0.861 2.475
H -4.291 -1.267 0.738
H -1.424 1.425 0.660
H -2.772 1.525 1.791
H -3.058 0.978 0.129

Transition state (Å), 68.4 kcal/mol above it:
C 1.749 0.473 -1.045
O 1.941 -0.617 -0.112
C 0.443 0.271 -0.419
C -0.336 -0.813 -0.948
C -1.476 -1.392 -0.241
O -2.190 -2.233 -0.759
C 2.592 1.671 -0.721
C 4.064 1.404 -1.004
P -1.803 -0.804 1.525
C -3.059 -2.048 1.979
C -2.915 0.587 1.035
H 1.818 0.153 -2.084
H 0.925 -1.317 -0.534
H 0.229 0.789 0.506
H -0.347 -0.928 -2.027
H 2.235 2.516 -1.315
H 2.446 1.923 0.331
H 4.222 1.178 -2.059
H 4.415 0.558 -0.419
H 4.670 2.272 -0.754
H -2.569 -2.987 2.226
H -3.592 -1.696 2.862
H -3.756 -2.219 1.160
H -2.345 1.382 0.556
H -3.377 0.999 1.931
H -3.695 0.247 0.353

Product (Å), at +12.6 kcal/mol:
C 1.807 0.440 -1.112
O 1.756 -0.534 -0.059
C 0.561 0.177 -0.394
C -0.539 -0.650 -1.000
C -1.229 -1.551 0.011
O -1.385 -2.733 -0.208
C 2.657 1.646 -0.845
C 4.140 1.305 -0.911
P -1.767 -0.803 1.629
C -3.058 -2.026 2.054
C -2.798 0.582 0.981
H 1.914 -0.007 -2.098
H -0.148 -1.286 -1.793
H 0.263 0.896 0.363
H -1.293 0.018 -1.428
H 2.409 2.418 -1.577
H 2.405 2.038 0.142
H 4.408 0.927 -1.898
H 4.384 0.538 -0.178
H 4.754 2.180 -0.710
H -2.580 -2.985 2.240
H -3.563 -1.705 2.963
H -3.784 -2.149 1.251
H -2.165 1.368 0.569
H -3.350 1.009 1.817
H -3.508 0.256 0.221

Bond lengths, start to saddle to product (Å; atoms in order): O2–H13 0.96, 1.31, 2.68; O2–C3 2.39, 1.77, 1.43; C4–H13 3.33, 1.42, 1.09